Calculated reactions and barriers (electronic energies, gas phase; reactants and products apart; closed-shell steps only; from a machine-learned potential)

C[C:3]([CH2:1][Cl:2])=[CH2:4] → C[C:3]1([Cl:2])[CH2:1][CH2:4]1 (rearrangement): broken C1–Cl2; formed C1–C4, Cl2–C3; Ea = 64.3 ± 2.1 kcal/mol; ΔE +7.1 ± 0.4 kcal/mol

CC([CH2:1]Cl)=[CH2:2] → CC(=[CH:1]Cl)[CH3:2] ([1,3] hydrogen shift): broken C1–H3; formed C2–H3; Ea = 76.5 ± 0.4 kcal/mol; ΔE -1.8 ± 0.4 kcal/mol

CC(=[CH2:1])[CH2:2][Cl:3] → CC1=[CH:1][CH2:2]1.[ClH:3] (loss of hydrogen chloride): broken C1–H4, C2–Cl3; formed C1–C2, Cl3–H4; Ea = 78.1 ± 0.3 kcal/mol; ΔE +49.0 ± 0.4 kcal/mol

C[C:2]([CH2:1]Cl)=[CH2:3] → C[C:2]#[CH:3].Cl[CH3:1] (loss of chloromethane): broken C1–C2, C3–H4; formed C1–H4; Ea = 115.5 ± 2.0 kcal/mol; ΔE +36.8 ± 0.4 kcal/mol

ClC[C:1]([CH3:2])=[CH2:3] → ClC[C:1]#[CH:3].[CH4:2] (loss of methane): broken C1–C2, C3–H4; formed C2–H4; Ea = 117.4 ± 0.3 kcal/mol; ΔE +38.1 ± 0.4 kcal/mol

CO/C=C/[CH:4]=[CH2:3].Cl/[CH:1]=C/C=[CH2:2] → CO/C=C/[C@@H:4]1[C@@H:1](Cl)C=C[CH2:2][CH2:3]1 ([4+2] cycloaddition): formed C1–C4, C2–C3; Ea = 22.4 ± 0.8 kcal/mol; ΔE -41.0 ± 0.8 kcal/mol

CO/[CH:4]=C/C=[CH2:3].Cl/C=C/[CH:1]=[CH2:2] → CO[C@@H:4]1C=C[CH2:3][C@H:1](/C=C/Cl)[CH2:2]1 ([4+2] cycloaddition): formed C1–C3, C2–C4; Ea = 24.0 ± 0.8 kcal/mol; ΔE -36.0 ± 0.8 kcal/mol

C=C/[CH:2]=[CH:1]/Cl.CO/[CH:4]=C/C=[CH2:3] → C=C[C@@H:2]1[C@@H:1](Cl)[C@H:4](OC)C=C[CH2:3]1 ([4+2] cycloaddition): formed C1–C4, C2–C3; Ea = 24.5 ± 0.8 kcal/mol; ΔE -36.3 ± 0.8 kcal/mol

C=[CH:2]/C=[CH:1]/Cl.CO/C=C/[CH:4]=[CH2:3] → C=[C:2]=C[C@@H:1](Cl)[C@@H:4](/C=C/OC)[CH3:3] (addition): broken C2–H5; formed C1–C4, H5–C3; Ea = 47.0 ± 0.8 kcal/mol; ΔE -8.4 ± 0.8 kcal/mol

CO/C=[CH:4]/C=[CH2:3].Cl/C=C/[CH:1]=[CH2:2] → COC=[C:4]=C[CH2:3][CH:1](/C=C/Cl)[CH3:2] (addition): broken C4–H5; formed C1–C3, C2–H5; Ea = 47.4 ± 0.8 kcal/mol; ΔE -4.3 ± 0.8 kcal/mol